Calculated relative energies of isomers, kJ/mol (gas phase, no zero-point energy; best shapes found; machine-learned potential)

C/N=C1\CC(C)OC1=S  0
C=CC/C(=N\C)C(=O)S  24 ± 3
C=CC/C(=N\C)C(O)=S  26 ± 3
C/N=C1\CCCOC1=S  30 ± 3
C=N[C@]1(C(=O)S)C[C@@H]1C  48 ± 3
C=C/C=C(/[N-]C)C(O)=[SH+]  231 ± 9

CN1CCC(S)[SiH2]C1(C)C  0
CN1CCSC[SiH2]C1(C)C  11 ± 3
C=CN(C)C(C)(C)[SiH2]CS  54 ± 3
C=C[NH+](C)C(C)(C)[SiH-]CS  250 ± 3

COCC1CC=CC(=O)C1  0
COCC1C=CC=C(O)C1  49 ± 2
COCC1C=C(O)C=CC1  55 ± 2
COCC(C)/C=C\C=C=O  108 ± 2
C=C(C/C=C\C=O)COC  116 ± 2
COC[C@H]1CC[C@H]2C(=O)[C@@H]12  125 ± 2
C=CCC(C=C=O)COC  128 ± 2

CC/C(CC(C)=O)=N\C  0
C/N=C(/C)C(C)C(C)=O  1 ± 3
C=C(O)C/C(=C/C)NC  58 ± 3
C/N=C1/C[C@](C)(O)[C@H]1C  64 ± 3

O=C1C[C@H]2C[C@@H](C1)C(=O)O2  0
O=C1C=CCC(C(=O)O)C1  8 ± 2
O=C1O[C@H]2CC[C@@H]1CC2=O  14 ± 2
O=C1O[C@]2(O)C=CC[C@H]1C2  34 ± 2
O=C(O)C1C=C(O)C=CC1  59 ± 2
O=C1C[C@H]2C=C[C@@H]1C2(O)O  113 ± 2
O=C1C[C@H]2C=C[C@@H]1O[C@H]2O  123 ± 2
C=CC1OC(O)=CCC1=O  180 ± 2
OC1(O)OC2=CC1CC=C2  327 ± 2

C=NN(C)C#CCS  0
CN1C#CCSCN1  42 ± 2
C=NN(C)[C]C1CS1  45 ± 2

CC1=C(Cl)CSC1  0
CC1CSC=C1Cl  9 ± 2
C=C1CSCC1Cl  22 ± 2
C=C(C)/C(Cl)=C\S  83 ± 2
C=C(C)C(Cl)C=S  90 ± 2
C=C1C[C@H](S)[C@@H]1Cl  115 ± 2

C[C@]12CB1[C@H]2OB1CSC1=O  0
CC12CB1/C2=[O+]/[BH-]1CSC1=O  31 ± 3
CC12CB1/C2=[O+]/[BH-](C=O)C=S  116 ± 4

C=C1NC(C)(CCN)NC1=N  0
C=C(N/C(C)=C/CN)C(=N)N  69 ± 3
C=C(N)[C@@]1(N)N=C(C)[C@@H]1CN  92 ± 3
C=C1N[C@]2(C)N[C@@]1(N)[C@H]2CN  113 ± 3
C[C@]12N[C@](N)([C@H]3CN31)[C@H]2CN  208 ± 3

CC#C/C=C1\N=CCO1  0
CC#CC=C=NCC=O  84 ± 3
CC#CC=C=N/C=C\O  85 ± 3
CC#C[C@H]1[C@@H]2OC=CN12  117 ± 3
CC#C/C=C1\N[C]CO1  122 ± 3